Easiest reactions found, calculated (electronic energies, gas phase; reactants and products apart; closed-shell steps only)

reaction, reaction energy, barrier (eV)
C#N.N#Cc1ccc(CC=O)cc1 >> N#CC1=C[C@H]2N=C[C@@H]1C=C2CC=O  0.88 ± 0.04  1.90 ± 0.04
C#N.N#Cc1ccc(CC=O)cc1 >> N#CC1=C[C@H]2C=N[C@@H]1C=C2CC=O  0.89 ± 0.04  2.01 ± 0.04
C=CCC(C)=O.O=[O+][O-] >> CC(=O)CC1COOO1  -2.54 ± 0.02  0.10 ± 0.02
CO[C@]1(Cl)CCO[C@@H]1N >> COC(Cl)(C=N)CCO  0.40 ± 0.03  2.47 ± 0.03
CC(=O)CCC=O.Oc1ccccc1 >> CC(=O)CC[C@H]1O[C@@H]2C=C[C@@]1(O)C=C2  0.99 ± 0.03  1.86 ± 0.03
CC(=O)CCC=O.Oc1ccccc1 >> C[C@H](CCC=O)O[C@H]1C=CC=CC1=O  1.01 ± 0.03  2.88 ± 0.02
OB(O)C/C=C\CCl >> C=CC=C.OB(O)Cl  -0.04 ± 0.02  1.76 ± 0.02
OB(O)C/C=C\CCl >> C=CCCCl.O=BO  1.24 ± 0.02  2.05 ± 0.02
OB(O)C/C=C\CCl >> C=C/C=C\B(O)O.Cl  0.79 ± 0.02  2.07 ± 0.02
OB(O)C/C=C\CCl >> C=C/C=C/B(O)O.Cl  0.73 ± 0.02  2.13 ± 0.02
OB(O)C/C=C\CCl >> C=CC(Cl)CB(O)O  0.01 ± 0.02  2.18 ± 0.02
OB(O)C/C=C\CCl >> C/C=C\CCl.O=BO  1.21 ± 0.02  3.02 ± 0.02
C/C=C\S(C)=O >> [CH2-]/C=C\[S+](C)O  1.04 ± 0.02  1.72 ± 0.02
C/C=C\S(C)=O >> C/C=[C-]\[S+](C)O  1.60 ± 0.02  2.12 ± 0.02
C/C=C\S(C)=O >> [CH2-][S+](O)/C=C\C  1.23 ± 0.02  2.13 ± 0.02